Calculated reactions, lowest barriers found (gas phase, electronic energies; reactants and products apart; closed-shell steps only)

C=CC(F)(Br)CC(C)=O
* C=C(C)OC/C=C(\F)Br, energy change 98 ± 3 kJ/mol   barrier 229 ± 3 kJ/mol  ([3,3] sigmatropic shift)
* C=C1C[C@@](F)(Br)[C@@H](C)O1, energy change -4 ± 3 kJ/mol   barrier 233 ± 3 kJ/mol
* C=C1C[C@@](F)(Br)[C@H](C)O1, energy change -8 ± 3 kJ/mol   barrier 242 ± 3 kJ/mol
* C=C1CC(F)(Br)CCO1, energy change -7 ± 3 kJ/mol   barrier 258 ± 3 kJ/mol
* C=CC(F)(Br)/C=C(\C)O, energy change 46 ± 3 kJ/mol   barrier 269 ± 3 kJ/mol  ([1,3] hydrogen shift)
* C=C/C(Br)=C\C(C)=O.F, energy change 40 ± 3 kJ/mol   barrier 274 ± 3 kJ/mol  (loss of hydrogen fluoride)
* CC1=C[C@@](F)(Br)[C@H](C)O1, energy change -27 ± 3 kJ/mol   barrier 290 ± 3 kJ/mol
* C=CC(F)(Br)CC(=C)O, energy change 45 ± 3 kJ/mol   barrier 292 ± 3 kJ/mol  ([1,3] hydrogen shift)

---

C=C(N)C(O)N(C)OCBr
* CN(OCBr)[C@@H]1O[C@@]1(C)N, energy change 44 ± 3 kJ/mol   barrier 210 ± 3 kJ/mol
* C=NC(O)C(=C)N.OCBr, energy change -73 ± 3 kJ/mol   barrier 220 ± 3 kJ/mol
* C=C(N)/C(O)=N\C.OCBr, energy change -118 ± 3 kJ/mol   barrier 263 ± 3 kJ/mol

---

CC#C/C=C/O.Cc1cc(S)co1
* CC#C[C@@H](C=O)[C@@H]1C(S)=CO[C@H]1C, energy change -55 ± 4 kJ/mol   barrier 147 ± 4 kJ/mol  (addition)

---

CC(C)C(C)(C)SCF
* C=C(C)C(C)C.FCS, energy change 93 ± 3 kJ/mol   barrier 258 ± 3 kJ/mol
* CC(C)=C(C)C.FCS, energy change 91 ± 3 kJ/mol   barrier 263 ± 3 kJ/mol
* CC(C)C(C)C.FC=S, energy change 76 ± 3 kJ/mol   barrier 298 ± 9 kJ/mol
* C=S.CC(C)C(C)(C)F, energy change 78 ± 3 kJ/mol   barrier 303 ± 3 kJ/mol
* CC(C)C(C)CSCF, energy change 5 ± 3 kJ/mol   barrier 347 ± 3 kJ/mol

---

CC(=O)C(=O)C1CS1
* CC12OCC3[S+]1C32[O-], energy change 47 ± 3 kJ/mol   barrier 218 ± 9 kJ/mol
* CC(=O)C(=O)/C=C\S, energy change -14 ± 2 kJ/mol   barrier 222 ± 9 kJ/mol
* CC(=O)C(=O)CC=S, energy change 12 ± 2 kJ/mol   barrier 237 ± 2 kJ/mol
* C/C([O-])=C(\O)C1C=[S+]1, energy change 247 ± 9 kJ/mol   barrier 277 ± 9 kJ/mol  ([1,4] hydrogen shift)
* C=C(O)C(=O)C1CS1, energy change 29 ± 2 kJ/mol   barrier 299 ± 3 kJ/mol  ([1,3] hydrogen shift)
* CC(=O)C1(O)[C-]2C[S+]21, energy change 234 ± 2 kJ/mol   barrier 300 ± 3 kJ/mol

---

COC[O+](CCN)[B-](F)(F)F
* COC[NH2+]CCO[B-](F)(F)F, energy change -14 ± 3 kJ/mol   barrier 162 ± 3 kJ/mol  ([1,4] shift of a group)
* COCF.NCCOB(F)F, energy change 80 ± 3 kJ/mol   barrier 175 ± 3 kJ/mol
* COCOB(F)F.NCCF, energy change 87 ± 3 kJ/mol   barrier 248 ± 3 kJ/mol